Easiest reactions found, calculated (electronic energies, gas phase; products apart; closed-shell steps only)

CC/C(Br)=C(\C)SCS
→ C=S.CCC(Br)C(C)=S: ΔE = +87 ± 3 kJ/mol, activation energy 139 ± 3 kJ/mol
→ C=S.CC/C(Br)=C(\C)S: ΔE = +100 ± 3 kJ/mol, activation energy 185 ± 3 kJ/mol
→ CC[C@]1(Br)SCS[C@H]1C: ΔE = -82 ± 3 kJ/mol, activation energy 220 ± 3 kJ/mol
→ Br.CC=C=C(C)SCS: ΔE = +119 ± 3 kJ/mol, activation energy 266 ± 3 kJ/mol

---

CNC1OC(=O)C(N)=C1Cl
→ CN/C=C(\Cl)C(=N)C(=O)O: ΔE = +45 ± 3 kJ/mol, activation energy 253 ± 3 kJ/mol
→ CNC(=O)C(Cl)C(N)=C=O: ΔE = +78 ± 3 kJ/mol, activation energy 268 ± 3 kJ/mol
→ C=N.NC1C(=O)OC=C1Cl: ΔE = +164 ± 3 kJ/mol, activation energy 280 ± 3 kJ/mol
→ C/N=C/OC(=O)/C(N)=C/Cl: ΔE = +68 ± 3 kJ/mol, activation energy 340 ± 3 kJ/mol

---

O=c1[nH]c(F)ns1
→ Oc1nc(F)ns1: ΔE = +21 ± 2 kJ/mol, activation energy 212 ± 2 kJ/mol
→ N=C(F)N=S.[C-]#[O+]: ΔE = +252 ± 9 kJ/mol, activation energy 262 ± 2 kJ/mol
→ N=C(F)N1SC1=O: ΔE = +197 ± 2 kJ/mol, activation energy 272 ± 2 kJ/mol
→ O=C=N/C(F)=N\S: ΔE = +95 ± 2 kJ/mol, activation energy 309 ± 2 kJ/mol
→ F.[O-]C1=NC2=N[S+]12: ΔE = +313 ± 2 kJ/mol, activation energy 339 ± 2 kJ/mol
→ O=C=NC(F)N=S: ΔE = +190 ± 9 kJ/mol, activation energy 342 ± 2 kJ/mol

---

O=CC1(Br)NC/C1=C\F
→ Br.O=CC1=NC/C1=C\F: ΔE = +66 ± 3 kJ/mol, activation energy 79 ± 3 kJ/mol
→ Br.O=C=C1NC/C1=C\F: ΔE = +130 ± 3 kJ/mol, activation energy 180 ± 3 kJ/mol
→ F/C=C1\CN[C@]2(Br)O[C@H]12: ΔE = -7 ± 3 kJ/mol, activation energy 214 ± 3 kJ/mol
→ F[C@H]1OC[C@@]2(Br)NC=C12: ΔE = +33 ± 3 kJ/mol, activation energy 331 ± 3 kJ/mol
→ O=C[C@]1(Br)N2C[C@]21CF: ΔE = +76 ± 3 kJ/mol, activation energy 381 ± 3 kJ/mol